Loss of hydrogen sulfide: 6 computed examples (electronic energies, gas phase; closed-shell steps only; machine-learned potential, ±0.03 eV)

barrier in eV
NC(S)(CF)OO | S.[NH2+]=C(CF)O[O-] | 1.24
CC[C@H](F)[C@@H](S)CBr | CCC(F)/C=C/Br.S | 3.25
C=CC(C)(O)/C(C)=C/CS | C=CC(=C)C(C)(O)C=C.S | 2.33
C[SiH2]/C=N/C(C)(C)S | C=C(C)/N=C/[SiH2]C.S | 2.28
C=C1NCC[C@H]1C[C@H](O)S | C=C1NCCC1CC=O.S | 2.07
OCCC(CS)O[SiH3] | C=C(CCO)O[SiH3].S | 3.45